Computed activation energies (gas phase, no zero-point energy; closed-shell steps only; ±0.6 kcal/mol)

O=CC(=O)c1ccc(Cl)cc1
  O[C]c1ccc(Cl)cc1.[C-]#[O+]   barrier 60 kcal/mol  (loss of carbon monoxide)
  O=C[C@@]1(O)C2=C=CC(Cl)=C[C@@H]21   barrier 96 kcal/mol
  O=CC(=O)C1=CCC(Cl)=C=C1   barrier 115 kcal/mol


CC1=CNC(O)OC1
  C=C(C)C=N.O=CO   barrier 38 kcal/mol  (retro-[4+2] cycloaddition)
  CC(C=N)COC=O   barrier 41 kcal/mol
  C/C(=C/N)COC=O   barrier 43 kcal/mol
  C/C(=C/NC=O)CO   barrier 50 kcal/mol
  CC1=CN=COC1.O   barrier 50 kcal/mol  (loss of water)
  C/C(=C/N=C\O)CO   barrier 62 kcal/mol
  C/C(=C/N=C/O)CO   barrier 63 kcal/mol
  C[C@@]12CN[C@@H](OC1)O2   barrier 75 kcal/mol